[R]C=CC1CC1: calculated barriers for 6 substituents R (gas phase, electronic energies; closed-shell steps only; lowest routes found)

R = aminomethyl: NC/C=C/C1CC1 → CCC=C=CCN

barrier, kJ/mol
C(=C\C1CC1)/c1ccco1 → CCC=C=Cc1ccco1: 246 ± 9
CP(C)/C=C/C1CC1 → CCC=C=CP(C)C: 256 ± 9
[SiH3]/C=C/C1CC1 → CCC=C=C[SiH3]: 261 ± 9
NC/C=C/C1CC1 → CCC=C=CCN: 267 ± 9
C=CC1CC1 → C=C=CCC: 272 ± 8
Clc1ccc(/C=C/C2CC2)cc1 → CCC=C=Cc1ccc(Cl)cc1: 279 ± 9